Calculated relative energies of isomers, kJ/mol (gas phase, no zero-point energy; best shapes found; machine-learned potential, ±3 kJ/mol)

CC1CC(=O)C(N)=C1S  0
CC1CC(O)=C(N)C1=S  19
CC1=C(S)C(=N)C(O)C1  56
CC1C=C(O)C(N)=C1S  66
C=C1CC(O)C(N)=C1S  67
CC1=C(S)C(N)=C(O)C1  80